Easiest reactions found, calculated (gas phase, electronic energies; products apart; from a machine-learned potential, ±3 kJ/mol)

C[SiH2][C@@](O)(CO)S[C@@](C)(N)O
→ CC(N)=O.C[SiH2]C(=S)CO.O: barrier 81 kJ/mol   reaction energy 39 kJ/mol
→ CC(=N)O.C[SiH2]C(O)(S)CO: barrier 130 kJ/mol   reaction energy 31 kJ/mol
→ CC(N)=O.C[SiH2]C(O)(S)CO: barrier 132 kJ/mol   reaction energy -13 kJ/mol
→ CC(N)=S.C[SiH2]C(=O)CO.O: barrier 138 kJ/mol   reaction energy 58 kJ/mol
→ CC(N)(O)S.C[SiH2]C(=O)CO: barrier 197 kJ/mol   reaction energy 62 kJ/mol
→ CC(N)=O.C[SiH3].OCC(O)=S: barrier 247 kJ/mol   reaction energy 50 kJ/mol
→ C[SiH2]C(O)(CO)SC(C)=N.O: barrier 260 kJ/mol   reaction energy 47 kJ/mol